Calculated reactions, lowest barriers found (gas phase, no zero-point energy; relative to separate molecules; products apart, ions in contact; closed-shell steps only; from a machine-learned potential)

# C1=N[C@H]2ON[C@@H]12.C=NN(C)SC

| product | barrier (kcal/mol) | reaction energy (kcal/mol) | kind |
|---|---|---|---|
| CSN(C)N1CON[C@@H]2C=N[C@@H]21 | 20.6 ± 0.9 | -32.9 ± 0.8 |  |
| CSN(C)NCN1C=C2NOC21 | 64.4 ± 0.9 | 22.1 ± 0.8 | addition |


# BrC1=NOO1

| product | barrier (kcal/mol) | reaction energy (kcal/mol) | kind |
|---|---|---|---|
| O=NC(=O)Br | 15.0 ± 2.0 | -56.9 ± 0.3 | ring opening |


# CC1=C(O)C(Br)C1

| product | barrier (kcal/mol) | reaction energy (kcal/mol) | kind |
|---|---|---|---|
| C=C(C)/C(O)=C/Br | 33.3 ± 0.5 | -6.8 ± 0.5 | ring opening |
| Br.C=C1CC=C1O | 44.6 ± 0.5 | 24.7 ± 0.5 | loss of hydrogen bromide |
| CC1(Br)CC=C1O | 46.0 ± 0.6 | 1.2 ± 0.5 | [1,3] shift of a group |
| Br.CC1=C(O)C=C1 | 63.8 ± 0.5 | 59.5 ± 0.5 | loss of hydrogen bromide |
| C[C@H]1C[C@H](Br)C1=O | 68.8 ± 0.5 | -8.8 ± 0.5 |  |
| C[C@H]1C[C@@H](Br)C1=O | 70.0 ± 0.5 | -9.5 ± 0.5 |  |
| CC(=C=O)CCBr | 78.6 ± 0.5 | -7.2 ± 0.5 |  |


# CC1SCSN1C

| product | barrier (kcal/mol) | reaction energy (kcal/mol) | kind |
|---|---|---|---|
| C=CN(C)SCS | 54.6 ± 0.5 | 18.1 ± 0.5 |  |
| CNC(C)SC=S | 66.6 ± 0.5 | 5.1 ± 0.5 |  |
| CSN(C)C(C)=S | 74.5 ± 0.5 | 0.7 ± 0.5 |  |


# CC[C@H](C)[C@@H](N)[C@](C)(O)CC

| product | barrier (kcal/mol) | reaction energy (kcal/mol) | kind |
|---|---|---|---|
| CCC(C)C=N.CCC(C)O | 105.2 ± 0.8 | 19.9 ± 0.8 |  |


# C#CCC/[O+]=C(/C)O

| product | barrier (kcal/mol) | reaction energy (kcal/mol) | kind |
|---|---|---|---|
| C#CC=C.CC(O)=[OH+] | 42.5 ± 0.3 | 12.8 ± 0.3 |  |
| CC1=[O+]CCC(O)=C1 | 56.1 ± 0.3 | -39.3 ± 0.3 |  |
| CC1(O)[CH+]C=CCO1 | 58.6 ± 0.3 | 3.5 ± 0.3 |  |
| CC1=[O+]CC=C=C1.O | 59.0 ± 0.3 | 27.9 ± 0.3 | loss of water |